Partners for NCC(=O)Cl: lowest computed barriers found (gas phase, no zero-point energy; reactants and products apart; from a machine-learned potential, ±2 kJ/mol)

| partner | products | barrier (kJ/mol) | reaction energy (kJ/mol) |
|---|---|---|---|
| aniline | Cl.NCC(=O)Nc1ccccc1 | 16 | -51 |
| methylborane | CBOC(Cl)CN | 18 | -202 |
| dimethylborane | CB(C)OC(Cl)CN | 37 | -198 |
| nitrone | CN1COC(Cl)(CN)O1 | 44 | -54 |
| methanol | COC(=O)CN.Cl | 68 | -53 |
| methanethiol | CSC(=O)CN.Cl | 72 | -28 |
| cyclopentadiene | NC[C@]1(Cl)O[C@@H]2C=C[C@H]1C2 | 95 | -15 |
| dimethylamine | CN(C)C(O)(Cl)CN | 109 | -63 |
| boron trifluoride | F[B-]1(F)[NH2+]CC(F)(Cl)O1 | 117 | -33 |
| silane | NCC(Cl)O[SiH3] | 162 | -141 |